Computed reactions and barriers (gas phase, electronic energies; ±0.5 kcal/mol)

reactant: C[N:1]1CBC=C1[SH:2]
product: C[NH+:1]1CBC=C1[S-:2]
bonds: broken S2–H3; formed N1–H3
reaction energy: 7.2 kcal/mol
barrier: 35.4 kcal/mol